Isomers by computed energy, kcal/mol (gas phase, electronic energies; best shapes found)

isomer,energy
C[C@@]12CC[Si@@H](CC1)O2,0
C=C[Si@H]1CC[C@@H](C)O1,10 ± 1
C=C[SiH2]CCC(C)=O,43 ± 1
CC1=CC[SiH2]CCO1,45 ± 1
CC1=CC[SiH2]C(C)O1,46 ± 1
C=C1CC[SiH2]CCO1,48 ± 1
C=C[SiH2]C/C=C(/C)O,52 ± 1
C=C[SiH2]CCC(=C)O,56 ± 1
CC1(O)CC=[SiH]CC1,56 ± 1

isomer,energy
CC(C)=C[C@H]1S[C@@H]1C,0
CC(C)=C[C@H]1S[C@H]1C,1 ± 1
CC(C)=C=CC(C)S,16 ± 1
CC(C)=C=CCCS,18 ± 1

isomer,energy
CCC(C)(C)NC=O,0
CC1(C)CCOCN1,16 ± 1
CC1CCOCNC1,23 ± 1
C=NC(C)(C)CCO,29 ± 1
CCOCN=C(C)C,30 ± 1

isomer,energy
N=C1OC=[N+](CF)[Si-](Cl)C1F,0
N=C1OC[N+](CF)=[Si-]C1(F)Cl,24 ± 1
N=C1OC=[N+](CF)C1(Cl)[SiH-]F,28 ± 1
N=C1OC=[N+](CF)[SiH-]C1(F)Cl,43 ± 1
C=[N+]=COC(=N)C(F)(Cl)[SiH-]F,54 ± 2